Loss of ammonia, calculated (gas phase, no zero-point energy; products apart; closed-shell steps only)

barrier, reaction energy in kcal/mol
- C[Si]1(CN)CN1N → C[Si]1(CN)C=N1.N: 59.6 ± 0.5, -10.2 ± 0.5
- CC1(O)N=C1N → CC(=O)C#N.N: 30.6 ± 2.0, -14.7 ± 0.4
- CC1(N)OCC=C1S → Cc1occc1S.N: 59.2 ± 0.6, 3.3 ± 0.6
- CC/C=N\CC(C)CN → C=C(C)C/N=C\CC.N: 72.8 ± 0.7, 13.8 ± 0.6
- CCC(=O)[C@H]1OC[C@H](N)CS1 → CCC(=O)C1OCC=CS1.N: 66.8 ± 0.8, 15.3 ± 0.8
- CCN(N)CSC → CC/N=C/SC.N: 72.7 ± 0.5, -15.4 ± 0.5